[3,3] sigmatropic shift, calculated (gas phase, electronic energies; closed-shell steps only)

(reaction energy; kcal/mol)
C=C[C@H](Cl)[C@H](N)C=O | N/C=C/OC/C=C\Cl | 19.4 ± 0.6
CCC(CC)(N=O)OC#CO | CCC(CC)=NOC(O)=C=O | -44.7 ± 0.8
CC1(CC2=CCO2)C=CNC1 | C=C1OC[C@H]1[C@H]1C=C(C)CN1 | -5.0 ± 0.8
C=CC(=O)SC#CC(F)Cl | O=C=CCC(=C=S)C(F)Cl | -10.4 ± 0.7
C=CC(C)(C)C/N=C/O | C=NC(O)CC=C(C)C | 8.9 ± 0.6
CC=C=NC(C)(F)/N=C(\C)S | C/C(F)=N\[C@](C)(S)[C@@H](C)C#N | -23.0 ± 0.8
C/C=C1\SCC(C=O)C1=S | CC1OC=CCSC1=C=S | 28.0 ± 0.7
C=COC(O)C#CC | CC(=C=CO)CC=O | -13.9 ± 0.3
COC1=CSCC(=C=O)O1 | C=C1OC(C=S)(OC)C1=O | 4.8 ± 0.7
CN1C=C1N(C)CC#N | C=C=NC1/C(=N\C)N1C | -11.7 ± 0.7